Computed reactions and their energies (gas phase, no zero-point energy; machine-learned potential)

product, reaction energy (kcal/mol)

O=CC1OCCNC=C1O
O[C@@H]1[C@@H]2OCCN=C[C@]12O	17.1 ± 0.7
O/C=C1/OCCNC=C1O	2.2 ± 0.7
O=C1C=[NH+]CCOC1C[O-]	53.4 ± 2.1
O=CC1OCCNCC1=O	-7.8 ± 0.7
CCO/C(C=O)=C(/O)C=N	-4.4 ± 0.7
O=C/C=C(O)/C=N\CCO	-5.6 ± 0.7